Isomers, calculated energies in kJ/mol (electronic energies, gas phase; best shapes found; ±3 kJ/mol)

isomer,energy
CCC(=O)C1CCSC=N1,0
C=CC(NC=S)C(=O)CC,44
[C-]#[N+]C(CCS)C(=O)CC,89
C=NC(CC=S)C(=O)CC,115